Addition, calculated barrier and reaction energy (gas phase, no zero-point energy; relative to separate molecules; closed-shell steps only)

barrier, reaction energy in kJ/mol
O=C(O)CN=C=S.O=CO>>O=COC(O)(O)CN=C=S  67 ± 3  3 ± 3
Br.OCN=C=S>>OC/N=C(/S)Br  74 ± 2  -1 ± 2
Br.S=C=NCc1ccc(Cl)cc1>>S=C(Br)NCc1ccc(Cl)cc1  80 ± 4  -46 ± 4
BO.C[Si](C)(C)CN=C=S>>C[Si](C)(C)C/N=C/SBO  93 ± 3  -137 ± 3
Br.N#CCN=C=S>>N#CC/N=C(/S)Br  96 ± 2  -12 ± 2
S=C=NCc1ccco1.[SiH4]>>[SiH3]N(C=S)Cc1ccco1  149 ± 3  -136 ± 3
N#CC1SCS1.OC/N=C/F>>N=C(C(F)/N=C/O)C1SCS1  155 ± 3  -71 ± 3
C=COC.CN=C=S>>C=NC(=S)CCOC  168 ± 2  -13 ± 2
CB1SC1C=O.OC(O)CS>>CB1S[C@@H]1[C@@H](O)SCC(O)O  171 ± 3  -41 ± 3
S=C=NCc1ccncc1.[SiH4]>>[SiH3]C1C=NCC=C1CN=C=S  175 ± 3  3 ± 3
C=P.NC(=O)CN=C=S>>CPNC(=O)CN=C=S  176 ± 3  -139 ± 3
C=C(C)CN=C=S.O>>C=C(C)CNC(O)=S  180 ± 2  -75 ± 2
C=COC.NC(=O)CN=C=S>>COC(C)NC(=O)CN=C=S  190 ± 3  -96 ± 3
CN=C=S.c1c[nH]cn1>>C=NC(=S)C1CN=CN1  192 ± 3  53 ± 3
N#CC1SCS1.OC/N=C/F>>N=C(OC/N=C/F)C1SCS1  209 ± 3  -43 ± 3
Fc1ccc(CN=C=S)cc1.[SiH4]>>F[C@]1([SiH3])C=C[C@H](CN=C=S)C=C1  215 ± 4  34 ± 4
Nc1ccccc1.[SiH3]CN=C=S>>NC1(C(=S)/N=C\[SiH3])C=CC=CC1  235 ± 4  127 ± 4
O=CO.S=C=NCCl>>OC(O)C(=S)/N=C\Cl  237 ± 2  45 ± 2
CC(=O)O.S=C=NCCl>>CC(O)(O)C(=S)/N=C\Cl  237 ± 3  51 ± 3
CC(=O)O.CCN=C=S>>C/C=N/C(=S)C(C)(O)O  252 ± 3  59 ± 3
CN=C=S.O=COO>>C=NC(=S)OCOO  264 ± 2  83 ± 2
F.S=C=NCCc1ccccc1>>F[C@@H]1C=CC=C[C@H]1CCN=C=S  277 ± 4  100 ± 4
CC#CCN=C=S.CO>>CO/C(C)=C\CN=C=S  329 ± 3  -133 ± 3
C=CC=C.CC(=O)OCN=C=S>>C=CC(C)CC(=O)OCN=C=S  338 ± 4  -84 ± 4
CBC.CS(=O)CN=C=S>>C[BH-](C)/[S+]=C/N=C\S(C)=O  339 ± 3  48 ± 3